Addition, calculated barrier and reaction energy (gas phase, no zero-point energy; relative to separate molecules; closed-shell steps only)

(barrier, reaction energy; kcal/mol)
C/N=C/NC(C)=O.C=CO → C/N=C/NC(C)(O)CC=O: 29.8 ± 0.7, -11.1 ± 0.7
C=NCCC#N.CC(=O)O → CC(O)(O)C/N=C\CC#N: 48.4 ± 0.7, +0.3 ± 0.7
C=NCc1cccs1.CN → C=NCC1=CCC(NC)S1: 59.5 ± 0.7, -1.5 ± 0.7
BO.C=NCc1ccccc1 → C=NCC1=CCC=CC1BO: 44.2 ± 0.8, -0.2 ± 0.8
C=NCCCO.C=P → C=PCNCCCO: 37.7 ± 0.6, -18.6 ± 0.6
C/N=C/c1ccc(N)cc1.S → C/N=C/[C@]1(S)C=C[C@H](N)C=C1: 58.9 ± 0.8, +24.3 ± 0.8
C=CC=C.C=NCCC(C)=O → C=CCCC(CN=C)C(C)=O: 77.3 ± 0.8, -19.6 ± 0.8
C/N=C/CF.C1=CCC=C1 → FC/C=N/CC1CC=CC1: 83.7 ± 0.8, -20.2 ± 0.7
C=CN(C)C.C=NCCF → CN(C)CCC/N=C/CF: 32.8 ± 0.7, -20.6 ± 0.7
C/N=C/[SiH3].Nc1ccccc1 → C/N=C(/[SiH3])C1C=CCC=C1N: 63.8 ± 0.8, +9.7 ± 0.8
C/N=C\F.[SiH4] → CN([SiH3])CF: 46.9 ± 0.4, -34.2 ± 0.3
C=NC.C=P → C=NCPC: 18.7 ± 0.3, -28.9 ± 0.3
O=C(F)CC=S.ONCBr → OC(F)(CC=S)ONCBr: 43.3 ± 0.7, -10.3 ± 0.7
C/N=C/N(C)C.C1=CCC=C1 → C=N[C@@H]([C@@H]1C=CCC1)N(C)C: 40.2 ± 0.8, -8.6 ± 0.8
C=NCSC.O=CO → CS/C=N/CC(O)O: 43.7 ± 0.6, -10.0 ± 0.6
C/N=C/NC(C)=O.C=P → C/N=C/N(PC)C(C)=O: 44.8 ± 0.6, -30.6 ± 0.6
N#CCC(N)=S.O=CC1=CCO1 → N#CCC(=N)SC1CO/C1=C\O: 36.2 ± 0.8, -8.9 ± 0.8
C=CC=C.C=NC[SiH3] → C=CC(C)C/N=C/[SiH3]: 32.2 ± 0.6, -22.1 ± 0.6
C#C/C=N\C.C=COC → C#C[C@@H](N=C)[C@@H](C)OC: 36.2 ± 0.7, -20.2 ± 0.6
C=NCCCCl.O=C(O)O → OC(O)(O)C/N=C/CCCl: 55.3 ± 0.7, -0.1 ± 0.7
C=NCC#N.NN → C=NCC(=N)NN: 47.5 ± 0.5, -18.1 ± 0.5
C=NCc1ccc(Cl)cc1.F → C=NCC1=CC=C(Cl)C(F)C1: 63.2 ± 0.8, +18.9 ± 0.8
C/C(F)=C(/O)P.O=NCS → CC(F)(C(O)=P)N(O)CS: 25.4 ± 0.7, -29.0 ± 0.7
C=NCCC.S → CCCNCS: 23.4 ± 0.4, -16.7 ± 0.4
C=NC.C=P(C)(C)C → C/N=C\P(C)(C)(C)C: 35.6 ± 0.6, +6.0 ± 0.6